Loss of dimethylamine: 5 computed examples (electronic energies, gas phase; products apart; closed-shell steps only)

(reaction energy, barrier; kcal/mol)
C[C@@H](O)[C@@H](N)N(C)C>>CC(O)C=N.CNC  18.5 ± 0.6  61.3 ± 0.6
CN(C)COO>>C1OO1.CNC  27.4 ± 0.4  65.4 ± 0.4
CN(C)C(C)(C)/N=C/Br>>C=C(C)/N=C/Br.CNC  19.9 ± 0.6  67.0 ± 0.7
CNC(CS)OC>>CNC.O=CCS  11.3 ± 0.5  73.7 ± 0.5
C=C(CO)C(CC)CNC>>C=C(/C=C/C)CO.CNC  21.8 ± 0.7  78.0 ± 2.1